Calculated reaction energies (gas phase, no zero-point energy; products apart; closed-shell steps only; from a machine-learned potential, ±3 kJ/mol)

Start: C=C(CCF)C(Br)=C=O

| product | reaction energy (kJ/mol) |
|---|---|
| O=C1CC(CCF)=C1Br | -25 |
| C=C1C[C@H](F)[C@]1(Br)C=O | 13 |
| C=C1[C@H](CF)[C@@]1(Br)C=O | 68 |
| C=CC(=C)C(Br)=C=O.F | 47 |
| O=CC1(Br)C=C1CCF | 89 |

Start: C=CC(C)(C)/C=C/CC

| product | reaction energy (kJ/mol) |
|---|---|
| CC[C@H]1C[C@@H]2[C@H]1C2(C)C | 51 |
| C#CCC.CC=C(C)C | 137 |
| C#C.CCCC=C(C)C | 157 |
| CC/C=C1/C(C)C1(C)C | 54 |
| C=C[C@@]1(C)C[C@H](CC)C1 | 12 |
| CCC1=CC(C)(C)CC1 | -88 |

Start: O=C=NCC(Cl)=C=C=S

| product | reaction energy (kJ/mol) |
|---|---|
| O=C1C(=C=S)C2(Cl)CN12 | 102 |
| O=C1N=CC(Cl)C1=C=S | -67 |
| O=C1NC=C(Cl)C1=C=S | -103 |
| C=C(Cl)C(=C=S)OC#N | 113 |
| Cl.O=C=NC=C=C=C=S | 103 |
| C=NC(=O)C(=S)C#CCl | 123 |
| O=C1SC#CC2(Cl)CN12 | 218 |